Calculated reactions, lowest barriers found (gas phase, no zero-point energy; relative to separate molecules; products apart, ions in contact; closed-shell steps only; machine-learned potential)

reaction, barrier, reaction energy (kcal/mol)
CCSC(CN)NC>>CC[NH+](C)C([S-])CN,69.0 ± 0.6,+15.7 ± 0.6
CCSC(CN)NC>>C=C(NC)SCC.N,71.1 ± 0.6,+9.8 ± 0.6
CNC(O)CF.S=CC1=CCC1>>CN(SCC1=CCC1)C(O)CF,43.2 ± 0.9,-6.9 ± 0.9
CNC(O)CF.S=CC1=CCC1>>CN[C@H](CF)O[C@@H]1CC[C@H]1C=S,47.8 ± 0.9,-15.1 ± 0.8
CN(N)C(N)(Cl)/N=C/N>>CN(N)/C(N)=N\C=[NH2+].[Cl-],4.3 ± 0.6,-15.5 ± 0.7
CN(N)C(N)(Cl)/N=C/N>>C=NN.NC/N=C(\N)Cl,60.0 ± 0.7,+20.3 ± 0.6
CN(N)C(N)(Cl)/N=C/N>>C=NC(N)(Cl)/N=C/N.N,72.3 ± 2.1,-4.5 ± 0.6
N=NN1CC(=N)ON1N>>C=NNN.N#N.N=C=O,9.2 ± 0.6,-82.5 ± 0.6
N=NN1CC(=N)ON1N>>N=NN(CC(=N)O)N=N,12.3 ± 0.6,-37.7 ± 0.6
N=NN1CC(=N)ON1N>>C=N[N-][NH3+].N#N.N=C=O,23.9 ± 0.6,-52.8 ± 0.7
NC[C@]1(F)S[C@H]2CP1CO2>>F.N/C=C1\SC2CP1CO2,49.8 ± 0.7,+2.4 ± 0.7
NC[C@]1(F)S[C@H]2CP1CO2>>NCC(F)(S)P1C=COC1,55.1 ± 0.7,+15.8 ± 0.7
NC[C@]1(F)S[C@H]2CP1CO2>>NCC1(F)SC=CP1CO,71.4 ± 0.8,+11.2 ± 0.7
NC[C@]1(F)S[C@H]2CP1CO2>>N[C@]1(F)CS[C@H]2CP1CO2,76.8 ± 0.7,-5.6 ± 0.7
CC(C)(C)C(O)C#N>>CC(C)(C)C=O.[C-]#[NH+],66.2 ± 0.6,+32.4 ± 0.6
CC(C)(C)C(O)C#N>>C=C(C)C.N=C=CO,74.2 ± 0.6,+56.6 ± 0.6
CC(C)(C)C(O)C#N>>CC(C)(C)C1N=C1O,87.4 ± 2.1,+31.5 ± 0.6
CC(C)(C)C(O)C#N>>CC1(C)CN[C]C1O,92.4 ± 0.6,+36.9 ± 0.6
CC(C)(C)C(O)C#N>>CC(C)C.N#CC=O,94.7 ± 0.6,+24.1 ± 0.6
CC(C)(C)C(O)C#N>>CC1(C)CC(=N)C1O,101.5 ± 0.6,+17.4 ± 0.6
NC[C@]1(S)C[C@H]1[SiH3]>>NCC(=S)CC[SiH3],55.9 ± 0.5,-8.2 ± 0.5
NC[C@]1(S)C[C@H]1[SiH3]>>CC([SiH3])C(=S)CN,56.5 ± 0.5,-10.5 ± 0.5
NC[C@]1(S)C[C@H]1[SiH3]>>CN.[SiH3]C1CC1=S,83.4 ± 0.5,+33.3 ± 0.5
C/C=N/CC(C)CC>>C/C=C/C.C=NCC,59.4 ± 0.6,+27.4 ± 0.6
C/C=N/CC(C)CC>>C=CCC.C=NCC,61.2 ± 0.6,+29.9 ± 0.6
CC1CCC/C(=C/N)C1>>C[C@H]1CCC[C@H](C=N)C1,70.9 ± 0.6,-0.3 ± 0.6
CC1CCC/C(=C/N)C1>>C=C(CN)CC/C=C/C,74.5 ± 0.6,+25.9 ± 0.6
CC1CCC/C(=C/N)C1>>C=C(C=N)CCCCC,79.7 ± 0.6,+17.3 ± 0.6
CC1CCC/C(=C/N)C1>>C.N/C=C1\C=CCCC1,95.7 ± 2.1,+16.5 ± 0.6
CC1CCC/C(=C/N)C1>>C=CCCC/C(C)=C/N,120.1 ± 0.6,+23.0 ± 0.6
CC1CCC/C(=C/N)C1>>C=CC/C(=C\N)CCC,123.5 ± 0.6,+22.4 ± 0.6
CO[C@H]([SiH3])C[C@H](C)N>>CO[SiH2]CCC(C)N,57.3 ± 0.6,-42.2 ± 0.6
CO[C@H]([SiH3])C[C@H](C)N>>C=CCC([SiH3])OC.N,75.5 ± 0.6,+18.1 ± 0.6
CO[C@H]([SiH3])C[C@H](C)N>>C.COC([SiH3])CC=N,87.0 ± 2.1,+17.5 ± 0.6
CO[C@H]([SiH3])C[C@H](C)N>>CC=N.COC(C)[SiH3],103.1 ± 0.6,+18.8 ± 0.6
CO[C@H]([SiH3])C[C@H](C)N>>CC[C@H](N)C[C@H](O)[SiH3],112.4 ± 2.1,-9.4 ± 0.6
C/C(Cl)=C(\O)OC1=CN1>>CC(Cl)=C=O.NC=C=O,11.8 ± 0.6,-37.4 ± 0.6
N#CCC(=N)CO>>C=C=N.N#CCO,53.5 ± 0.5,+37.2 ± 0.5
N#CCC(=N)CO>>C=C(CO)NC#N,73.9 ± 0.5,+11.0 ± 0.5
N#CCC(=N)CO>>CC#N.N#CCO,100.1 ± 0.5,+9.3 ± 0.5
N#CCC(=N)CO>>N=C1CC(CO)=N1,106.8 ± 0.5,+22.2 ± 0.5
N#CCC(=N)CO>>CO.N#CCC#N,108.0 ± 0.5,+17.2 ± 0.5